Hydrogen shift: 12 computed examples (electronic energies, gas phase; closed-shell steps only; machine-learned potential)

(barrier, reaction energy; kcal/mol)
C[C@]12OCON1C[C@H](O)O2>>C[C@]12OC[OH+]N1[CH-][C@H](O)O2  106.2 ± 0.7  104.5 ± 0.7
OC1C=C(NCC[SiH3])ON1>>OC1C/C(=[NH+]\CC[SiH3])O[N-]1  55.7 ± 0.7  23.3 ± 0.7
C=C1CN(C)OC1Br>>C=C1C[NH+](C)O[C-]1Br  68.2 ± 0.6  61.7 ± 0.6
CC1NC(=C=O)P1>>CC1[NH2+]C([C-]=O)=P1  50.3 ± 0.5  33.5 ± 0.5
C=CCCOC1CCN1>>C=CCCOC1[CH-]C[NH2+]1  82.9 ± 0.6  59.0 ± 0.6
CSC12CC=C(C)N1NC2>>CSC12CCC(C)=[N+]1[N-]C2  72.6 ± 2.1  25.4 ± 0.8
CC1(C)OC[C@H]1[C@@H](N)S>>CC1(C)[OH+]C[C-]1C(N)S  89.9 ± 0.6  84.9 ± 0.6
C[C@H](CN=N)[C@H]1OC[SiH2]1>>C[C@H](CN=N)[C@H]1[OH+]C[SiH-]1  67.4 ± 0.6  47.0 ± 0.6
CN1OC[SiH2]CC1F>>C[NH+]1OC[SiH2][CH-]C1F  66.3 ± 0.6  54.8 ± 0.6
O=C1CC(=S)C=C(S)C1>>O=C1C=C([S-])CC(=[SH+])C1  72.2 ± 0.6  35.5 ± 0.6
C1=CB(N2CCN2)ONC1>>C1=CB([NH+]2C[CH-]N2)ONC1  86.6 ± 0.7  81.5 ± 0.7
OC1C=C(NCC[SiH3])ON1>>OC1C/C(=[NH+]/CC[SiH3])O[N-]1  54.3 ± 0.7  21.0 ± 0.7